Calculated reactions and barriers (gas phase, electronic energies; ±0.5 kcal/mol)

C=[N:1][O:2]C(F)=[C:3]=O>>C=[N:1][C:3](=O)C(F)=[O:2]
broken N1-O2; formed N1-C3
barrier 9.6 kcal/mol   ΔE = -74.8 kcal/mol